Loss of hydrogen, calculated barrier and reaction energy (gas phase, electronic energies; products apart; closed-shell steps only; machine-learned potential)

barrier, reaction energy in kJ/mol
CCOCO | C1COCO1.[H][H] | 518 ± 1 | 133 ± 1
CNC1NCCO1 | CNC1=NCCO1.[H][H] | 301 ± 2 | 56 ± 2
CO[SiH](C)C=O | CO[Si](C)=C=O.[H][H] | 307 ± 2 | 181 ± 2
C/C(N)=C(/C)S | C=C(S)C(C)=N.[H][H] | 275 ± 2 | 128 ± 2
OC1CCOP1 | O=C1CCOP1.[H][H] | 382 ± 2 | 93 ± 2
B/C(C)=C(\C)S | BC(=C)C(=C)S.[H][H] | 375 ± 2 | 171 ± 2
C/C(=N/[SiH3])C(C)C | CC1=N[SiH2]CC1C.[H][H] | 296 ± 2 | 40 ± 2
N=C=C1NOCC1F | N#CC1=NOCC1F.[H][H] | 264 ± 3 | -20 ± 2
CC(C)C(C)(O)[SiH2]S | CC(C)[C@@]1(C)O[Si@@H]1S.[H][H] | 247 ± 2 | 70 ± 2
CO[SiH](C)C=O | C[SiH]1OCC1=O.[H][H] | 363 ± 2 | 120 ± 2
FC(F)C1=CN1 | FC(F)=C1C=N1.[H][H] | 266 ± 2 | 92 ± 2
C[SiH2]C(C)(C)/C(C)=C\O | CC1=CO[SiH](C)C1(C)C.[H][H] | 157 ± 3 | -66 ± 3